Easiest reactions found, calculated (gas phase, no zero-point energy)

[SiH3][C@@]12C[C@@H]1C2

| product | reaction energy (kJ/mol) | barrier (kJ/mol) | kind |
|---|---|---|---|
| C=CC(=C)[SiH3] | -89 ± 1 | 179 ± 2 |  |
| CC1CC1=[SiH2] | 45 ± 1 | 319 ± 9 |  |